Calculated reaction energies (gas phase, electronic energies; products apart; closed-shell steps only)

O=C(O)Cc1cc(=O)[nH]c(=O)[nH]1
  N=C(C=C=O)CC(=O)O.N=C=O   ΔE 250 ± 4 kJ/mol  (retro-[4+2] cycloaddition)
  O=C(O)/C=C1\CC(=O)NC(=O)N1   ΔE 24 ± 4 kJ/mol
  Cc1cc(=O)[nH]c(=O)[nH]1.O=C=O   ΔE -29 ± 4 kJ/mol  (loss of carbon dioxide)
  O=C(O)CC1=[NH+]C([O-])=NC(=O)C1   ΔE 177 ± 4 kJ/mol  (hydrogen shift)

CC#Cc1cc(=O)[nH]c(=O)[nH]1
  CC#Cc1cc(=O)nc(O)[nH]1   ΔE 74 ± 3 kJ/mol  ([1,3] hydrogen shift)
  CC#CC1=[NH+]C([O-])=NC(=O)C1   ΔE 178 ± 3 kJ/mol  (hydrogen shift)

O=c1cc(C(F)F)[nH]c(=O)[nH]1
  O=c1nc(O)cc(C(F)F)[nH]1   ΔE 50 ± 3 kJ/mol  ([1,3] hydrogen shift)
  O=c1cc(C(F)F)nc(O)[nH]1   ΔE 38 ± 3 kJ/mol  ([1,3] hydrogen shift)
  N=C(C=C=O)C(F)F.N=C=O   ΔE 235 ± 3 kJ/mol  (retro-[4+2] cycloaddition)
  O=C1C=C(C(F)F)N=C([O-])[NH2+]1   ΔE 184 ± 3 kJ/mol  (hydrogen shift)
  O=C1CC(C(F)F)=NC(=O)N1   ΔE 61 ± 3 kJ/mol

O=c1cc([N+](=O)[O-])[nH]c(=O)[nH]1
  O=NOc1cc(=O)[nH]c(=O)[nH]1   ΔE -21 ± 3 kJ/mol  ([1,2] shift of a group)
  O=c1cc([N+](=O)O)nc([O-])[nH]1   ΔE 221 ± 9 kJ/mol  ([1,4] hydrogen shift)
  N=C(C=C=O)[N+](=O)[O-].N=C=O   ΔE 214 ± 3 kJ/mol  (retro-[4+2] cycloaddition)
  O=C1C=C=NC(=O)N1.O=NO   ΔE 283 ± 3 kJ/mol

O=c1cc([SiH3])[nH]c(=O)[nH]1
  N=C([SiH3])C=C=O.N=C=O   ΔE 254 ± 3 kJ/mol  (retro-[4+2] cycloaddition)
  O=C1NC(O)=C=C([SiH3])N1   ΔE 228 ± 3 kJ/mol  ([1,3] hydrogen shift)
  O=C1NC(=O)[C@@H]2[SiH2][C@@H]2N1   ΔE 88 ± 3 kJ/mol
  O=c1ccn([SiH3])c(=O)[nH]1   ΔE -59 ± 3 kJ/mol
  O=C1C=C([SiH3])N=C([O-])[NH2+]1   ΔE 194 ± 3 kJ/mol  (hydrogen shift)
  NC(=O)/C=C(/[SiH3])N=C=O   ΔE 107 ± 3 kJ/mol

O=c1cc(-c2ccco2)[nH]c(=O)[nH]1
  O=c1cc(-c2ccco2)[nH]c(O)n1   ΔE 74 ± 4 kJ/mol  ([1,3] hydrogen shift)
  N=C(C=C=O)c1ccco1.N=C=O   ΔE 247 ± 4 kJ/mol  (retro-[4+2] cycloaddition)
  O=C1C=C(c2ccco2)N=C([O-])[NH2+]1   ΔE 178 ± 4 kJ/mol  (hydrogen shift)
  O=C1CC(c2ccco2)=[NH+]C([O-])=N1   ΔE 166 ± 4 kJ/mol  (hydrogen shift)
  O=C1CC(c2ccco2)=NC(=O)N1   ΔE 57 ± 4 kJ/mol
  N=C(O)/C=C(\N=C=O)c1ccco1   ΔE 158 ± 4 kJ/mol